Calculated reactions (gas phase, electronic energies; relative to separate molecules; from a machine-learned potential)

# C=C(C)C(F)(S)Cl
  C=C(C)C(F)=S.Cl   activation energy 38 ± 1 kcal/mol
  C=C(C)C(=S)Cl.F   activation energy 46 ± 1 kcal/mol
  C/C(CCl)=C(\F)S   activation energy 47 ± 1 kcal/mol
  CC1(C)SC1(F)Cl   activation energy 50 ± 1 kcal/mol
  C[C@]1(Cl)C[C@]1(F)S   activation energy 55 ± 1 kcal/mol
  C/C(CF)=C(\S)Cl   activation energy 64 ± 1 kcal/mol
  C=CC.FC(=S)Cl   activation energy 83 ± 1 kcal/mol
# C=C(CCN)C(C)(N)O
  C=C(CCN)C(C)=O.N   activation energy 40 ± 1 kcal/mol
  C=C(CCN)C(C)=N.O   activation energy 49 ± 1 kcal/mol
  C=C(N)C(=C)CCN.O   activation energy 53 ± 1 kcal/mol
  C=CC(=C)C(C)(N)O.N   activation energy 67 ± 1 kcal/mol
  C=C(O)C(=C)CCN.N   activation energy 70 ± 1 kcal/mol
  C[C@@]1(CCN)N[C@]1(C)O   activation energy 75 ± 1 kcal/mol
  C.C=C(CCN)C(N)=O   activation energy 78 ± 1 kcal/mol
# C[C@]1([SiH3])C[C@@H](F)O1
  C[C@@H]1C[C@@H](F)O[SiH2]1   activation energy 43 ± 1 kcal/mol
  C=C([SiH3])CC(O)F   activation energy 56 ± 1 kcal/mol
  CC1([SiH3])C=CO1.F   activation energy 58 ± 1 kcal/mol
  C=CF.CC(=O)[SiH3]   activation energy 70 ± 1 kcal/mol
  CC(O)([SiH3])/C=C/F   activation energy 93 ± 1 kcal/mol
  CC(O)([SiH3])/C=C\F   activation energy 95 ± 1 kcal/mol
# CC(=O)OBr.CCSN
  CC(=O)O.CCSNBr   activation energy 31 ± 2 kcal/mol
  CC(=O)[O-].CC[S+](N)Br   activation energy 39 ± 2 kcal/mol
  CC(=O)CCSN.OBr   activation energy 74 ± 1 kcal/mol